Calculated reactions (gas phase, no zero-point energy; relative to separate molecules; closed-shell steps only; from a machine-learned potential)

{
  "reactant": "COC(=N)CC(C)(C)SCN",
  "reactions_kcal_mol": [
    {
      "product": "C=N.COC(=N)CC(C)(C)S",
      "barrier": 49.7,
      "error": 0.8
    },
    {
      "product": "CC(C)(C)SCN.COC#N",
      "barrier": 107.7,
      "error": 0.8
    }
  ]
}


{
  "reactant": "CB1C=C1N.Cl[C@H]1P[C@@H]1Br",
  "reactions_kcal_mol": [
    {
      "product": "C[B-]1(C=C=[NH2+])PC(Br)C1Cl",
      "barrier": 32.0,
      "error": 0.7
    },
    {
      "product": "CB(/C=C/N)[C@]1(Cl)P[C@@H]1Br",
      "barrier": 48.0,
      "error": 0.8
    },
    {
      "product": "CB1C(N)=CP[C@H](Cl)[C@H]1Br",
      "barrier": 49.3,
      "error": 0.7
    }
  ]
}


{
  "reactant": "C=C(C)/C(=N\\C)N(C)C=O",
  "reactions_kcal_mol": [
    {
      "product": "C=NC(=C(C)C)N(C)C=O",
      "barrier": 44.6,
      "error": 0.7,
      "type": "[1,5] hydrogen shift"
    },
    {
      "product": "CN=C=C(C)CO/C=N/C",
      "barrier": 52.9,
      "error": 0.7,
      "type": "[3,3] sigmatropic shift"
    },
    {
      "product": "C=C1COCN(C)/C1=N/C",
      "barrier": 72.1,
      "error": 0.7
    },
    {
      "product": "C.C=C=C(N=C)N(C)C=O",
      "barrier": 99.4,
      "error": 0.7,
      "type": "loss of methane"
    }
  ]
}


{
  "reactant": "BCC(C)=N.N[C@]12C[C@H]1ON2",
  "reactions_kcal_mol": [
    {
      "product": "CC(=N)CB[C@H]1ON[C@]1(C)N",
      "barrier": 24.0,
      "error": 0.8
    }
  ]
}


{
  "reactant": "C=CCC(N)C#COC",
  "reactions_kcal_mol": [
    {
      "product": "C=CCC(=C=CN)OC",
      "barrier": 27.8,
      "error": 0.6,
      "type": "[3,3] sigmatropic shift"
    },
    {
      "product": "COC#C[C@]1(N)C[C@H]1C",
      "barrier": 67.0,
      "error": 2.1
    },
    {
      "product": "C=C[C@H]1/C(=C/OC)[C@@H]1N",
      "barrier": 71.2,
      "error": 2.1
    },
    {
      "product": "C#COC.C=CCC=N",
      "barrier": 75.1,
      "error": 0.6
    }
  ]
}


{
  "reactant": "O=C=C1SNC1Cl",
  "reactions_kcal_mol": [
    {
      "product": "Cl.O=C=C1C2N=S12",
      "barrier": 22.4,
      "error": 0.5,
      "type": "loss of hydrogen chloride"
    },
    {
      "product": "O=C1NC(Cl)C1=S",
      "barrier": 30.2,
      "error": 2.1,
      "type": "[1,3] shift of a group"
    },
    {
      "product": "N=CCl.O=C=C=S",
      "barrier": 44.6,
      "error": 0.5,
      "type": "retro-[2+2] cycloaddition"
    }
  ]
}


{
  "reactant": "CC(N=O)NN.N=C(F)C(F)Cl",
  "reactions_kcal_mol": [
    {
      "product": "C/C(=N\\O[C@](N)(F)[C@H](F)Cl)NN",
      "barrier": 25.4,
      "error": 0.9,
      "type": "addition"
    },
    {
      "product": "C[C@H](/N=C(\\F)[C@@H](F)Cl)NN.N=O",
      "barrier": 58.0,
      "error": 2.2
    }
  ]
}


{
  "reactant": "C#CC(CC)C(C)=O",
  "reactions_kcal_mol": [
    {
      "product": "C#C/C=C(\\C)O.C=C",
      "barrier": 57.9,
      "error": 0.4,
      "type": "loss of ethylene"
    },
    {
      "product": "C=C.C=C=CC(C)=O",
      "barrier": 60.5,
      "error": 0.3,
      "type": "loss of ethylene"
    },
    {
      "product": "CCC1=C=COC1C",
      "barrier": 62.1,
      "error": 0.3
    },
    {
      "product": "C#C/C(CC)=C(\\C)O",
      "barrier": 65.5,
      "error": 0.3,
      "type": "[1,3] hydrogen shift"
    },
    {
      "product": "C=C=CCC.C=C=O",
      "barrier": 69.4,
      "error": 0.3,
      "type": "loss of ketene"
    },
    {
      "product": "C#CC(CC)C(=C)O",
      "barrier": 69.9,
      "error": 0.3,
      "type": "[1,3] hydrogen shift"
    }
  ]
}


{
  "reactant": "C/C=C\\N.C=C=C1OCS1",
  "reactions_kcal_mol": [
    {
      "product": "CC(C=N)C/C=C1/OCS1",
      "barrier": 20.7,
      "error": 0.7,
      "type": "addition"
    },
    {
      "product": "C=C[C@]1([C@H](C)C=N)OCS1",
      "barrier": 32.3,
      "error": 0.7,
      "type": "addition"
    },
    {
      "product": "C#C[C@]1([C@H](N)CC)OCS1",
      "barrier": 34.4,
      "error": 0.7,
      "type": "addition"
    }
  ]
}


{
  "reactant": "C[C@H]1C(=N)[C@@H]2CC=N[C@]12Br",
  "reactions_kcal_mol": [
    {
      "product": "CC1C(=N)CC=CN=C1Br",
      "barrier": 55.2,
      "error": 0.8
    },
    {
      "product": "C[C@@H](C#N)[C@]1(Br)CCC=N1",
      "barrier": 82.3,
      "error": 0.8
    }
  ]
}


{
  "reactant": "COC(C)(P)/C=C(\\O)C(C)=O",
  "reactions_kcal_mol": [
    {
      "product": "CC(=O)C(=O)/C=C(/C)P.CO",
      "barrier": 33.6,
      "error": 0.8,
      "type": "loss of methanol"
    },
    {
      "product": "CC(=O)/C(O)=C/C(C)=P.CO",
      "barrier": 49.7,
      "error": 0.8,
      "type": "loss of methanol"
    },
    {
      "product": "C=O.CC(=O)C(O)/C=C(/C)P",
      "barrier": 50.0,
      "error": 0.8,
      "type": "loss of formaldehyde"
    },
    {
      "product": "C.CO/C(P)=C/C(=O)C(C)=O",
      "barrier": 68.1,
      "error": 0.8,
      "type": "loss of methane"
    },
    {
      "product": "COC(C)(P)CC(=O)C(C)=O",
      "barrier": 74.4,
      "error": 0.8,
      "type": "[1,3] hydrogen shift"
    }
  ]
}


{
  "reactant": "CCP(ON)SSC",
  "reactions_kcal_mol": [
    {
      "product": "CCP(N)OSSC",
      "barrier": 40.4,
      "error": 0.6
    },
    {
      "product": "C=C.CSSPON",
      "barrier": 67.8,
      "error": 0.6,
      "type": "loss of ethylene"
    }
  ]
}